Reactions found by calculation (gas phase, electronic energies)

CC(=S)[C@@H:1]1[C@H:2]2[CH2:3][N:4]12 → CC(=S)/[CH:1]=[CH:2]/[N:4]=[CH2:3] (rearrangement): broken C1–N4, C2–C3; ΔE = -28.4 ± 0.5 kcal/mol, activation energy 30.1 ± 2.1 kcal/mol

CC(=S)[C@@H:1]1[C@H:2]2[CH2:3][N:4]12 → CC(=S)/[CH:1]=[N:4]\[CH:2]=[CH2:3] (rearrangement): broken C1–C2, C3–N4; ΔE = -21.8 ± 0.5 kcal/mol, activation energy 37.5 ± 0.5 kcal/mol

CC(=S)[C@@H]1[C@H:1]2C[N:2]12 → CC(=S)C1[C-:1]2C[NH+:2]12 ([1,2] hydrogen shift): broken C1–H3; formed N2–H3; ΔE = 41.3 ± 0.5 kcal/mol, activation energy 53.8 ± 0.5 kcal/mol